[R]C1C=CNC=C1: computed barriers against R (gas phase, electronic energies; closed-shell steps only; lowest routes found; machine-learned potential, ±0.6 kcal/mol)

R = 2-thienyl: C1=CC(c2cccs2)C=CN1 → C1=NC[C@H]2[C@@H]1[C@H]2c1cccs1

barrier, kcal/mol
CSC1C=CNC=C1 → CS[C@H]1[C@H]2C=NC[C@H]21: 75
C1=CC(C2CC2)C=CN1 → C1=NC[C@H]2[C@@H]1[C@H]2C1CC1: 72
CP(C)C1C=CNC=C1 → CP(C)[C@H]1[C@H]2C=NC[C@H]21: 74
Clc1ccc(C2C=CNC=C2)cc1 → Clc1ccc([C@H]2[C@H]3C=NC[C@H]32)cc1: 72
Cc1ccc(C2C=CNC=C2)cc1 → Cc1ccc([C@H]2[C@H]3C=NC[C@H]32)cc1: 72
COC(=O)C1C=CNC=C1 → COC(=O)[C@H]1[C@H]2C=NC[C@H]21: 72
C1=CNC=CC1 → C1=NC[C@H]2C[C@@H]12: 73
COCC1C=CNC=C1 → COC[C@H]1[C@H]2C=NC[C@H]21: 72
NC1C=CNC=C1 → N[C@H]1[C@H]2C=NC[C@@H]12: 70
CC1C=CNC=C1 → C[C@H]1[C@H]2C=NC[C@@H]12: 72
FC(F)(F)C1C=CNC=C1 → FC(F)(F)[C@H]1[C@H]2C=NC[C@H]21: 73
O=C(O)C1C=CNC=C1 → O=C(O)[C@H]1[C@H]2C=NC[C@H]21: 72
CC(C)C1C=CNC=C1 → CC(C)[C@H]1[C@H]2C=NC[C@H]21: 72
O=CC1C=CNC=C1 → O=C[C@H]1[C@H]2C=NC[C@@H]12: 74
FCC1C=CNC=C1 → FC[C@H]1[C@H]2C=NC[C@H]21: 72
C1=CC(c2cccs2)C=CN1 → C1=NC[C@H]2[C@@H]1[C@H]2c1cccs1: 71
C1=CC(C2CO2)C=CN1 → C1=NC[C@H]2[C@@H]1[C@H]2[C@@H]1CO1: 73
COc1ccc(C2C=CNC=C2)cc1 → COc1ccc([C@H]2[C@H]3C=NC[C@H]32)cc1: 72
ClC1C=CNC=C1 → Cl[C@H]1[C@H]2C=NC[C@@H]12: 71
COC1C=CNC=C1 → CO[C@H]1[C@H]2C=NC[C@H]21: 72
OB(O)C1C=CNC=C1 → OB(O)[C@H]1[C@H]2C=NC[C@H]21: 77
FC(F)(F)c1ccc(C2C=CNC=C2)cc1 → FC(F)(F)c1ccc([C@H]2[C@H]3C=NC[C@H]32)cc1: 72
C[Si](C)(C)C1C=CNC=C1 → C[Si](C)(C)[C@H]1[C@H]2C=NC[C@H]21: 73
C1=CC(c2ccncc2)C=CN1 → C1=NC[C@H]2[C@@H]1[C@H]2c1ccncc1: 72
CC(=O)NC1C=CNC=C1 → CC(=O)N[C@H]1[C@H]2C=NC[C@H]21: 71
C1=CC(C2CCC2)C=CN1 → C1=NC[C@H]2[C@@H]1[C@H]2C1CCC1: 72
N#Cc1ccc(C2C=CNC=C2)cc1 → N#Cc1ccc([C@H]2[C@H]3C=NC[C@H]32)cc1: 73
CC(=O)C1C=CNC=C1 → CC(=O)[C@H]1[C@H]2C=NC[C@H]21: 73
FC1C=CNC=C1 → F[C@H]1[C@H]2C=NC[C@@H]12: 70
CN(C)C1C=CNC=C1 → CN(C)[C@H]1[C@H]2C=NC[C@H]21: 71
N#CCC1C=CNC=C1 → N#CC[C@H]1[C@H]2C=NC[C@H]21: 73
CS(=O)C1C=CNC=C1 → CS(=O)C1C2C=NCC21: 74
CC(=O)OC1C=CNC=C1 → CC(=O)O[C@H]1[C@H]2C=NC[C@H]21: 71